Computed reactant, transition state and product (electronic energies, gas phase; ±0.4 kcal/mol)

COCC#CN → C=C=CN.C=O (loss of formaldehyde)

Reactant (Å):
C 0.9 1.8 -0.1
O 1.7 0.7 -0.4
C 0.9 -0.3 -1.0
C -0.2 -0.9 -0.2
C -1.1 -1.3 0.5
N -2.1 -1.8 1.2
H 1.6 2.6 0.3
H 0.1 1.6 0.6
H 0.5 2.3 -1.1
H 1.6 -1.1 -1.3
H 0.5 0.1 -2.0
H -2.9 -1.2 1.3
H -1.8 -2.3 2.0

Transition state (Å), 49.4 kcal/mol above it:
C 0.7 1.5 0.1
O 1.4 0.9 -0.9
C 1.0 -0.8 -1.4
C -0.1 -1.2 -0.6
C -0.7 -0.7 0.4
N -1.8 -0.9 1.2
H 1.2 1.6 1.1
H -0.2 0.5 0.5
H -0.0 2.2 -0.2
H 1.9 -1.3 -1.2
H 0.7 -0.6 -2.4
H -2.6 -0.4 1.0
H -1.6 -0.7 2.2

Product (Å), at 5.5 kcal/mol:
C 1.7 1.9 -0.6
O 2.6 2.1 -1.4
C 0.3 -1.0 -1.3
C -0.3 -0.7 -0.1
C -0.8 -0.5 1.0
N -1.9 -1.2 1.6
H 1.9 1.5 0.4
H -0.4 0.3 1.7
H 0.7 2.2 -0.8
H 1.1 -1.7 -1.4
H 0.0 -0.4 -2.2
H -2.4 -1.7 0.9
H -2.6 -0.6 2.1

Changing bonds at start, saddle and product (Å; atoms numbered as listed): C1–H8 1.09, 1.35, 3.55; O2–C3 1.41, 1.92, 3.82; C5–H8 3.14, 1.32, 1.08